Computed reactant, transition state and product (gas phase, electronic energies; from a machine-learned potential, ±3 kJ/mol)

CO[C@@](O)(ON)O[C@H](C)S → CC=S.COC(O)(O)ON

Start (Å)
C -0.71 0.23 -2.64
O 0.14 0.28 -1.50
C -0.48 0.58 -0.30
O -1.14 1.80 -0.30
O -1.39 -0.48 -0.07
N -2.08 -0.35 1.18
O 0.46 0.71 0.69
C 1.48 -0.30 0.74
C 1.10 -1.44 1.66
S 2.97 0.49 1.39
H -1.54 -0.46 -2.49
H -0.09 -0.12 -3.45
H -1.08 1.23 -2.89
H -1.89 1.72 -0.89
H -2.51 0.57 1.16
H -1.34 -0.29 1.88
H 1.68 -0.65 -0.26
H 0.92 -1.06 2.67
H 1.91 -2.17 1.70
H 0.20 -1.93 1.30
H 3.15 1.33 0.37

Saddle point (Å), 181 kJ/mol above the start
C -0.71 0.13 -2.63
O 0.17 0.23 -1.51
C -0.40 0.65 -0.34
O -0.76 1.98 -0.31
O -1.47 -0.20 -0.07
N -2.15 0.11 1.15
O 0.55 0.55 0.69
C 1.68 -0.62 0.73
C 1.20 -1.66 1.69
S 3.00 0.46 1.18
H -1.53 -0.54 -2.43
H -0.09 -0.25 -3.44
H -1.09 1.12 -2.92
H -1.29 2.17 -1.09
H -2.34 1.11 1.11
H -1.45 -0.01 1.88
H 1.70 -0.96 -0.30
H 1.08 -1.24 2.68
H 1.95 -2.44 1.74
H 0.26 -2.11 1.35
H 1.44 1.23 0.79

Product (Å), 33 kJ/mol from the start
C -0.71 -0.05 -2.40
O -0.11 0.05 -1.11
C -0.84 0.74 -0.16
O -1.13 2.05 -0.54
O -2.00 -0.01 0.06
N -2.83 0.53 1.08
O -0.12 0.79 0.99
C 2.56 -0.73 0.70
C 2.08 -1.93 1.44
S 3.57 0.39 1.27
H -1.72 -0.46 -2.33
H -0.08 -0.73 -2.97
H -0.72 0.91 -2.91
H -1.63 2.03 -1.36
H -2.95 1.52 0.85
H -2.25 0.52 1.92
H 2.15 -0.61 -0.30
H 2.53 -1.99 2.43
H 2.31 -2.83 0.87
H 1.00 -1.87 1.53
H 0.62 1.39 0.86

Changing bonds at start, saddle and product (Å; atoms numbered as listed): O7–C8 1.43, 1.62, 3.09; S10–H21 1.34, 1.78, 3.14; O7–H21 2.78, 1.13, 0.96